Computed reactions, easiest found (electronic energies, gas phase; products apart; closed-shell steps only; from a machine-learned potential, ±3 kJ/mol)

**C=C(C)/C(CO)=N/N(C)C**
→ C=O.CC(C)=C=NN(C)C: Ea = 251 kJ/mol, reaction energy 132 kJ/mol
→ C=C(C)C(=N)CO.C=NC: Ea = 284 kJ/mol, reaction energy -4 kJ/mol
→ CC1COC/C1=N\N(C)C: Ea = 294 kJ/mol, reaction energy -23 kJ/mol
→ C.C=C(C)C(=C\O)/N=N/C: Ea = 303 kJ/mol, reaction energy 59 kJ/mol